Calculated reactions, lowest barriers found (gas phase, electronic energies; products apart; machine-learned potential)

C=C=C(C)C(N)=C=C=O
1. C#C/C(C)=C(/N)C=C=O; barrier 42.4 ± 0.6 kcal/mol   ΔE -2.0 ± 0.6 kcal/mol  ([1,5] hydrogen shift)
2. C=C=C(C)C(=N)C=C=O; barrier 43.3 ± 0.6 kcal/mol   ΔE -5.9 ± 0.6 kcal/mol  ([1,3] hydrogen shift)
3. CC#CCC(=O)C#CN; barrier 46.0 ± 0.6 kcal/mol   ΔE 15.8 ± 0.6 kcal/mol  ([3,3] sigmatropic shift)
4. CC#CC.N=C=C=C=O; barrier 57.0 ± 0.6 kcal/mol   ΔE 22.4 ± 0.7 kcal/mol

CC/C=C(O)\C(C)=N\C
1. CC[C@@H]1C(=O)[C@@]1(C)NC; barrier 36.1 ± 0.6 kcal/mol   ΔE 24.5 ± 0.6 kcal/mol
2. CCCC(=O)/C(C)=N/C; barrier 63.3 ± 0.6 kcal/mol   ΔE -9.2 ± 0.6 kcal/mol  ([1,3] hydrogen shift)
3. CN/C(C)=C(/O)C1CC1; barrier 63.5 ± 2.1 kcal/mol   ΔE 16.9 ± 0.6 kcal/mol
4. C=C/C(O)=C(/C)N(C)C; barrier 77.1 ± 2.1 kcal/mol   ΔE 14.9 ± 0.6 kcal/mol  ([1,5] shift of a group)
5. C/C=N\C.CCC=C=O; barrier 102.2 ± 0.6 kcal/mol   ΔE 24.8 ± 0.6 kcal/mol
6. C.C/C=C/C(O)=C=NC; barrier 107.7 ± 2.2 kcal/mol   ΔE 36.5 ± 0.6 kcal/mol  (loss of methane)